[1,3] hydrogen shift: 6 computed examples (gas phase, no zero-point energy; closed-shell steps only; from a machine-learned potential)

reaction energy, barrier in kJ/mol
- C=C(Cl)C(=C=S)NCC → C=C(Cl)/C(C=S)=N\CC: -24 ± 3, 232 ± 9
- CC/N=C(\N)C(=N)NO → CC/N=C(N)/C(N)=N\O: -13 ± 3, 234 ± 3
- N#C/C(Cl)=C(\O)F → N#CC(Cl)C(=O)F: -52 ± 2, 242 ± 2
- C=NC(NN(C)[SiH3])OC → C=NC([NH2+]N(C)[SiH2-])OC: +200 ± 3, 260 ± 3
- N=CC1OCCC(=O)S1 → N/C=C1/OCCC(=O)S1: -4 ± 3, 282 ± 3
- N/C=C(/O)CN → N=CC(O)CN: -16 ± 2, 285 ± 2